Calculated reactions, lowest barriers found (electronic energies, gas phase; products apart; closed-shell steps only; from a machine-learned potential)

Reactions of C=C(C#CF)C1(N)NC1=C
  N=C1CCC(C#CF)=C1N   Ea = 1.21 ± 0.09 eV; energy change -2.39 ± 0.03 eV  ([3,3] sigmatropic shift)
  C=C(C#CF)C1([NH3+])[N-]C1=C   Ea = 2.11 ± 0.03 eV; energy change +1.45 ± 0.03 eV  ([1,3] hydrogen shift)

Reactions of CO[C@]1(F)CC[C@@H](O)C1
  COC1=CC(O)CC1.F   Ea = 2.18 ± 0.03 eV; energy change +0.72 ± 0.03 eV  (loss of hydrogen fluoride)
  COC1=CCC(O)C1.F   Ea = 2.35 ± 0.03 eV; energy change +0.75 ± 0.03 eV  (loss of hydrogen fluoride)
  COC1(F)CC=CC1.O   Ea = 3.03 ± 0.03 eV; energy change +0.56 ± 0.03 eV  (loss of water)
  COC1(F)C=CCC1.O   Ea = 3.09 ± 0.03 eV; energy change +0.58 ± 0.03 eV  (loss of water)
  CO[C@H]1CC[C@@H](O)[C@H]1F   Ea = 3.21 ± 0.03 eV; energy change +0.52 ± 0.03 eV
  CF.O=C1CCC(O)C1   Ea = 3.52 ± 0.03 eV; energy change +0.46 ± 0.03 eV  (loss of fluoromethane)
  COC(C)(F)CCC=O   Ea = 3.71 ± 0.03 eV; energy change +0.19 ± 0.03 eV
  CCC(F)(CC=O)OC   Ea = 3.81 ± 0.03 eV; energy change +0.30 ± 0.03 eV

Reactions of NC(=C=CO)CO
  [NH2+]=C(/C=C/O)C[O-]   Ea = 1.34 ± 0.02 eV; energy change +1.10 ± 0.02 eV  ([1,4] hydrogen shift)
  [NH3+]C(=C=C[O-])CO   Ea = 1.56 ± 0.02 eV; energy change +1.32 ± 0.02 eV  ([1,5] hydrogen shift)
  N/C(=C/C=O)CO   Ea = 1.65 ± 0.02 eV; energy change -1.31 ± 0.02 eV  ([1,3] hydrogen shift)
  C#CC(=N)CO.O   Ea = 1.98 ± 0.02 eV; energy change +0.43 ± 0.02 eV  (loss of water)
  N=C(/C=C\O)CO   Ea = 2.16 ± 0.02 eV; energy change -0.98 ± 0.02 eV  ([1,3] hydrogen shift)
  C#C/C(N)=C/O.O   Ea = 2.72 ± 0.02 eV; energy change +0.37 ± 0.02 eV  (loss of water)

Reactions of C[C@H]1[C@@H](O)O[SiH2][C@@H]1C
  C[C@@H](C=O)[C@@H](C)[SiH2]O   Ea = 2.06 ± 0.02 eV; energy change +0.07 ± 0.02 eV
  CCC(C)[SiH2]OC=O   Ea = 3.65 ± 0.02 eV; energy change -0.16 ± 0.02 eV

Reactions of C=CC(F)(C#N)C(=C)F
  N#C[C@]1(F)[C@H]2CC[C@]21F   Ea = 2.40 ± 0.03 eV; energy change +0.46 ± 0.03 eV
  C#C.C/C(F)=C(/F)C#N   Ea = 3.05 ± 0.03 eV; energy change +1.52 ± 0.03 eV  (loss of acetylene)
  C#C.C/C(F)=C(\F)C#N   Ea = 3.12 ± 0.03 eV; energy change +1.56 ± 0.03 eV  (loss of acetylene)
  C=C=C(C#N)C(=C)F.F   Ea = 3.19 ± 0.03 eV; energy change +0.60 ± 0.03 eV  (loss of hydrogen fluoride)
  C#CC(F)(C#N)C=C.F   Ea = 3.51 ± 0.03 eV; energy change +1.28 ± 0.03 eV  (loss of hydrogen fluoride)
  C#CF.C/C=C(/F)C#N   Ea = 3.62 ± 0.03 eV; energy change +2.11 ± 0.03 eV
  C[C@H]1C=C(F)[C@]1(F)C#N   Ea = 3.65 ± 0.09 eV; energy change +0.07 ± 0.03 eV
  C#C.C=C(F)C(F)=C=N   Ea = 3.69 ± 0.03 eV; energy change +2.78 ± 0.03 eV  (loss of acetylene)
  C#CF.C=CC(F)=C=N   Ea = 4.15 ± 0.03 eV; energy change +3.43 ± 0.03 eV

Reactions of Br[C@H]1SCC2=N[C@H]1SB2
  C=C1BSC=N1.S=CBr   Ea = 0.76 ± 0.03 eV; energy change -0.06 ± 0.03 eV  (retro-[4+2] cycloaddition)
  C=C=N[C@H]1SBS[C@@H]1Br   Ea = 1.09 ± 0.09 eV; energy change -1.16 ± 0.03 eV
  Br[C@H]1[S+]=CC2=[BH-]S[C@@H]1N2   Ea = 2.38 ± 0.03 eV; energy change -0.28 ± 0.03 eV  (hydrogen shift)